Easiest reactions found, calculated (gas phase, electronic energies; reactants and products apart; closed-shell steps only)

C/C=C1\OC(N)=CC(NC)O1

| product | reaction energy (kcal/mol) | barrier (kcal/mol) |
|---|---|---|
| CC=C=O.CN/C=C/C(N)=O | -0.4 ± 0.8 | 20.2 ± 0.8 |
| C/C=C/O/C(=C\C(N)=O)NC | -11.4 ± 0.8 | 70.1 ± 0.8 |

C=C(C)C(=C)C.NC(F)C1CC1

| product | reaction energy (kcal/mol) | barrier (kcal/mol) |
|---|---|---|
| C=C(C)C(C)(C)NC(F)C1CC1 | -13.4 ± 0.8 | 63.2 ± 0.8 |

CC(=O)SCCOO

| product | reaction energy (kcal/mol) | barrier (kcal/mol) |
|---|---|---|
| CC(=O)OOCCS | -2.9 ± 0.6 | 50.5 ± 0.6 |
| C=CSC(C)=O.OO | 18.8 ± 0.6 | 64.9 ± 0.6 |
| C=C(O)SCCOO | 20.5 ± 0.6 | 71.5 ± 0.6 |

CO/C(Cl)=C(/N)SC

| product | reaction energy (kcal/mol) | barrier (kcal/mol) |
|---|---|---|
| CO/C(Cl)=C(/[NH-])[SH+]C | 57.4 ± 0.6 | 62.3 ± 0.6 |
| COC(C)(Cl)C(N)=S | -21.4 ± 0.6 | 66.1 ± 2.1 |
| C[NH2+]/C([S-])=C(\Cl)OC | 20.5 ± 0.6 | 67.9 ± 2.1 |

C/C=N\CC(C)=N

| product | reaction energy (kcal/mol) | barrier (kcal/mol) |
|---|---|---|
| C[C@H]1C=N[C@H](C)N1 | -10.5 ± 0.5 | 48.4 ± 0.5 |

C#C/C(=C\OC)CCN

| product | reaction energy (kcal/mol) | barrier (kcal/mol) |
|---|---|---|
| C#CC(=C)COC.C=N | 26.4 ± 0.6 | 56.4 ± 0.7 |
| C#C/C(C=C)=C\OC.N | 11.6 ± 0.6 | 69.9 ± 0.6 |